Computed reactions and their energies (gas phase, no zero-point energy; relative to separate molecules; ±0.8 kcal/mol)

reactant: CC1N[N:1]=[C:2]1F.S=[C:3]=C1C(S)[NH:4]1
product: C[C@H]1N[NH:1][C@@:2]1(F)[C:3](=S)C1=[N:4][C@H]1S
bonds: broken N4–H5; formed N1–H5, C2–C3
reaction energy: -28.8 kcal/mol

reactant: C[CH:1]1N[N:2]=C1F.S=[C:3]=[C:4]1NC1S
product: C[C:1]1=C(F)[N:2]([C:3](=S)[C@H:4]2N[C@H]2S)N1
bonds: broken C1–H5; formed N2–C3, H5–C4
reaction energy: -33.5 kcal/mol